Calculated relative energies of isomers, kJ/mol (gas phase, no zero-point energy; best shapes found; ±2 kJ/mol)

CC#C/C(C)=N\C  0
C=C(C#CC)NC  20
C=C=C=C(C)NC  53
C=C(NC)C1=CC1  104

---

COC1=CN=C(N)CC1  0
COC1(C=N)CCC1=N  131
CCC1(OC)C=NC1=N  143
CO[C@@]12C=N[C@]1(N)CC2  183